Easiest reactions found, calculated (gas phase, electronic energies; reactants and products apart; from a machine-learned potential)

product, barrier, reaction energy (kJ/mol)

From CS.N#C/C=C\c1ccc(N)cc1
CSC(CC#N)c1ccc(N)cc1	185 ± 4	-77 ± 4

From CNC(N)(O)C(C)=S
CNC(=O)C(C)=S.N	152 ± 2	-31 ± 2
CN1[C@@](N)(O)[C@]1(C)S	175 ± 2	63 ± 2
CN[C@@]1(N)O[C@]1(C)S	200 ± 2	59 ± 2

From N#C/C=C/CCl.P
N#CCC(P)CCl	187 ± 2	-105 ± 2
N=C(P)/C=C/CCl	222 ± 2	-27 ± 2
N=C=CC(P)CCl	240 ± 2	8 ± 2
PN[C]/C=C/CCl	283 ± 2	120 ± 2

From N#C/C=C\O.[SiH4]
N#C/C=C\O[SiH3].[H][H]	182 ± 2	-50 ± 2
O/C=C\C=N\[SiH3]	204 ± 2	-121 ± 2
N#CC([SiH3])CO	223 ± 2	-94 ± 2
OCC=C=N[SiH3]	226 ± 2	-48 ± 2
N=C=CC(O)[SiH3]	281 ± 2	29 ± 2